Isomers by computed energy, kcal/mol (gas phase, electronic energies; best shapes found; from a machine-learned potential, ±0.6 kcal/mol)

isomer,energy
C[Si](C)(C)C/C=C\C=S,0.0
C[Si](C)(C)/C=C/C1CS1,2.5
C[Si](C)(C)/C=C/C=C/S,3.2
C[Si](C)(C)/C=C/CC=S,7.1